Loss of ethane: 6 computed examples (gas phase, no zero-point energy; products apart; closed-shell steps only; machine-learned potential)

reaction energy in kJ/mol
CCC(C)(O)N([SiH3])OC → CC.CON([SiH3])C(C)=O: -5 ± 3
CCC(C)(P)CCN → CC.CC(=P)CCN: 75 ± 2
CCC(=O)CC(C)C → CC.CC(C)C=C=O: 121 ± 1
CC[C@H](O)[C@H](F)CS → CC.O=CC(F)CS: 72 ± 2
CCC1(CC)NO[SiH2]C1C → CC.CCC1=C(C)[SiH2]ON1: 56 ± 3
CC[C@]1(CN)NC[C@@H]1C → CC.CC1CN=C1CN: 69 ± 3